Calculated reactions, lowest barriers found (gas phase, electronic energies; relative to the pair in contact; products in contact; closed-shell steps only)

# CC(=O)[O-].O=C(O)CC1CO1

| product | barrier (kJ/mol) | reaction energy (kJ/mol) | kind |
|---|---|---|---|
| CC(=O)O.[O-]/C(O)=C\C1CO1 | 55 ± 2 | 49 ± 2 | hydrogen transfer between molecules |
| CC(=O)OC(C[O-])CC(=O)O | 94 ± 2 | 21 ± 2 |  |
| CC(=O)OCO[CH-]CC(=O)O | 233 ± 2 | 178 ± 2 |  |
| C=C([O-])CC(=O)O.CC(=O)O | 239 ± 9 | -56 ± 2 |  |


# C=[O+]C.CC(=O)OCC(=O)O

| product | barrier (kJ/mol) | reaction energy (kJ/mol) | kind |
|---|---|---|---|
| C=O.COC(=[OH+])COC(C)=O | 218 ± 2 | -31 ± 2 | substitution at carbon |


# CCCC(=O)O.O=[N+]=O

| product | barrier (kJ/mol) | reaction energy (kJ/mol) | kind |
|---|---|---|---|
| CCCC(=O)O[N+](=O)O | 62 ± 3 | 59 ± 3 | addition |
| CC/C=C(/O)O[N+](=O)O | 186 ± 3 | 147 ± 3 | addition |


# CC(=O)[O-].CSCC(=O)O

| product | barrier (kJ/mol) | reaction energy (kJ/mol) | kind |
|---|---|---|---|
| CC(=O)O.CS/C=C(\[O-])O | 39 ± 3 | 21 ± 3 | hydrogen transfer between molecules |
| CSC([O-])(O)COC(C)=O | 127 ± 3 | 83 ± 3 |  |
| COC(C)=O.O=C(O)C[S-] | 131 ± 3 | 57 ± 3 | substitution at carbon |
| CC(=O)OCC(=O)O.C[S-] | 136 ± 3 | 90 ± 3 | substitution at carbon |
| C=C([O-])OC(O)(O)CSC | 159 ± 3 | 98 ± 3 | addition |
| CSCOC(C)=O.O=[C-]O | 290 ± 3 | 210 ± 3 | substitution at carbon |


# CC(=O)NCC(=O)O.[Br-]

| product | barrier (kJ/mol) | reaction energy (kJ/mol) | kind |
|---|---|---|---|
| C/C([O-])=N/CC(=O)Br.O | 267 ± 3 | 211 ± 3 |  |
| CC(=O)NCBr.O=[C-]O | 360 ± 3 | 289 ± 3 | substitution at carbon |
| C=NC(C)=O.O=CO.[Br-] | 386 ± 3 | 179 ± 3 | loss of formic acid |
| CC(N)=O.O=C([O-])CBr | 392 ± 3 | 140 ± 3 |  |


# O=C(O)CCO.[Br-]

| product | barrier (kJ/mol) | reaction energy (kJ/mol) | kind |
|---|---|---|---|
| C=C([O-])O.OCBr | 231 ± 2 | 181 ± 3 | substitution at carbon |
| O=[C-]O.OCCBr | 317 ± 2 | 303 ± 3 | substitution at carbon |


# Cc1ccc(CC(=O)O)cc1.[Cl-]

| product | barrier (kJ/mol) | reaction energy (kJ/mol) | kind |
|---|---|---|---|
| Cc1ccc(CCl)cc1.O=[C-]O | 285 ± 4 | 256 ± 4 | substitution at carbon |
| C=C([O-])O.Cc1ccc(Cl)cc1 | 297 ± 4 | 197 ± 4 | substitution at carbon |


# CCCC(=O)O.O=P([O-])(O)O

| product | barrier (kJ/mol) | reaction energy (kJ/mol) | kind |
|---|---|---|---|
| CC/C=C(\[O-])O.O=P(O)(O)O | 66 ± 3 | 56 ± 3 | hydrogen transfer between molecules |
| CCCOP(=O)(O)O.O=[C-]O | 317 ± 3 | 271 ± 3 | substitution at carbon |
| C=C([O-])O.CCOP(=O)(O)O | 385 ± 3 | 216 ± 3 | substitution at carbon |